Computed reactions, easiest found (electronic energies, gas phase; products apart; ±2 kJ/mol)

N[C@]1([C@@H](F)S)CO1

| product | reaction energy (kJ/mol) | barrier (kJ/mol) | kind |
|---|---|---|---|
| N[C@]1(CO)S[C@@H]1F | -49 | 76 |  |
| N/C(CO)=C(/F)S | -35 | 203 |  |
| F.NC1(C=S)CO1 | 52 | 208 | loss of hydrogen fluoride |
| N=C(CO)C(F)S | -50 | 251 |  |
| N[C@]1(S)CO[C@H]1F | -15 | 288 |  |